Computed reactions, easiest found (electronic energies, gas phase; reactants and products apart; closed-shell steps only; machine-learned potential)

**C=CNC(C)(N)CCC**

| product | barrier (kJ/mol) | reaction energy (kJ/mol) | kind |
|---|---|---|---|
| CC=N.CCCC(C)=N | 180 ± 3 | 45 ± 3 |  |
| CC/C=C(/C)N.CC=N | 215 ± 3 | 57 ± 3 |  |
| C=C(N)CCC.CC=N | 224 ± 3 | 61 ± 3 |  |
| C=C/N=C(/C)CCC.N | 226 ± 3 | 50 ± 3 | loss of ammonia |
| C=C/N=C(\C)CCC.N | 227 ± 3 | 50 ± 3 | loss of ammonia |
| C=CN.CCCC(C)=N | 247 ± 3 | 57 ± 3 |  |
| C=CNC(C)=N.CCC | 375 ± 3 | 30 ± 3 |  |

* * *

**C=CC(=C)OC.COC1=CC(=O)C=CC1=O**

| product | barrier (kJ/mol) | reaction energy (kJ/mol) | kind |
|---|---|---|---|
| COC1=CCC2(C=CC(=O)C=C2OC)OC1 | 134 ± 3 | -79 ± 3 | [4+2] cycloaddition |

* * *

**NC(N)C(=O)O**

| product | barrier (kJ/mol) | reaction energy (kJ/mol) | kind |
|---|---|---|---|
| N.N=CC(=O)O | 234 ± 2 | 62 ± 2 | loss of ammonia |
| N=CN.O.[C-]#[O+] | 246 ± 2 | 94 ± 2 |  |
| NC1NC1(O)O | 276 ± 2 | 141 ± 2 |  |

* * *

**C=C(Cl)CC(N)CSC**

| product | barrier (kJ/mol) | reaction energy (kJ/mol) | kind |
|---|---|---|---|
| C=C(C)Cl.CSCC=N | 211 ± 3 | 82 ± 3 |  |
| C#CCC(N)CSC.Cl | 306 ± 3 | 137 ± 3 | loss of hydrogen chloride |
| CSC[C@H]1C[C@](C)(Cl)N1 | 313 ± 3 | 11 ± 3 |  |
| C=C(N)CC(=C)Cl.CS | 328 ± 9 | 83 ± 3 | loss of methanethiol |
| C=C(Cl)CC(CN)SC | 335 ± 3 | 12 ± 3 |  |
| CS[C@H]1[C@H](N)C[C@@]1(C)Cl | 422 ± 3 | 5 ± 3 |  |